Calculated reactions, lowest barriers found (gas phase, electronic energies; reactants and products apart)

Start: COC(=O)C1=CC1.[CH2-][S+](C)C

| product | barrier (kcal/mol) | reaction energy (kcal/mol) |
|---|---|---|
| CO/C([O-])=C1/CC1C[S+](C)C | 3.0 ± 0.8 | -25.4 ± 0.8 |

* * *

Start: CC1=C(F)SCO1

| product | barrier (kcal/mol) | reaction energy (kcal/mol) |
|---|---|---|
| CC1(C(F)=S)CO1 | 54.2 ± 0.5 | 8.8 ± 0.5 |
| C=[O+]/C(C)=C(/F)[S-] | 57.2 ± 2.1 | 37.3 ± 0.5 |
| CC1O[CH-][S+]=C1F | 68.7 ± 0.6 | 41.6 ± 2.1 |
| C=C=C(F)SCO | 88.1 ± 0.5 | 24.7 ± 0.5 |

* * *

Start: C=C(CSCS)N=N

| product | barrier (kcal/mol) | reaction energy (kcal/mol) |
|---|---|---|
| C=C(C)N=N.S=CS | 41.3 ± 0.6 | 15.8 ± 0.6 |
| CC(CSC[S-])=[N+]=N | 45.9 ± 2.1 | 34.5 ± 2.1 |
| C=C(CS)N=N.C=S | 47.2 ± 0.6 | 25.2 ± 0.6 |
| C[C-]1C[S+]1CS.N#N | 73.2 ± 0.7 | 6.3 ± 0.6 |

* * *

Start: CCC#CC(C)(C)SS

| product | barrier (kcal/mol) | reaction energy (kcal/mol) |
|---|---|---|
| CC/C=C1/S(=S)C1(C)C | 26.9 ± 0.6 | 7.3 ± 0.6 |

* * *

Start: C=CNCS.S=C=C1NP1

| product | barrier (kcal/mol) | reaction energy (kcal/mol) |
|---|---|---|
| SC/N=C/C/C(S)=C1/NP1 | 6.6 ± 0.7 | -31.0 ± 0.7 |
| S=C1C[C@H](NCS)[C@@]12NP2 | 10.8 ± 0.7 | -36.4 ± 0.7 |
| [S-]C#CNPC/C=[NH+]/CS | 15.3 ± 0.8 | -15.8 ± 0.7 |
| N=C1PCC(NCS)C1=S | 16.6 ± 0.9 | -57.9 ± 0.7 |
| CC(NCS)P1NC1=C=S | 28.4 ± 0.7 | -26.3 ± 0.7 |

* * *

Start: CC(SCCl)C(=S)C(C)(O)O

| product | barrier (kcal/mol) | reaction energy (kcal/mol) |
|---|---|---|
| CC(=O)C(=S)C(C)SCCl.O | 42.2 ± 0.8 | 7.9 ± 0.8 |
| C[C@H]1S[C@@H](Cl)S[C@H]1C(C)(O)O | 55.7 ± 0.8 | -15.0 ± 0.8 |
| C/C(SCCl)=C(\S)C(C)(O)O | 63.5 ± 0.8 | 7.1 ± 0.8 |
| C=C(O)C(=S)C(C)SCCl.O | 73.2 ± 0.8 | 18.4 ± 0.8 |
| CC(=O)O.CC(C=S)SCCl | 79.0 ± 0.8 | 1.1 ± 0.8 |
| C.CC(SCCl)C(=S)C(=O)O | 86.9 ± 0.8 | 3.2 ± 0.8 |

* * *

Start: C=CC(C=O)CN=C

| product | barrier (kcal/mol) | reaction energy (kcal/mol) |
|---|---|---|
| C=NCC/C=C\C=O | 39.6 ± 0.6 | -2.4 ± 0.6 |
| O=CC1=CCCNC1 | 44.0 ± 0.6 | -23.7 ± 0.6 |
| C=CC=C=O.C=NC | 63.9 ± 0.6 | 20.0 ± 0.6 |
| C=C/C(=C/O)CN=C | 68.8 ± 0.6 | -1.7 ± 0.6 |
| C=C/C=C/N=C.C=O | 70.9 ± 0.6 | 22.3 ± 0.6 |

* * *

Start: CC(SC(=O)Br)C(=O)F

| product | barrier (kcal/mol) | reaction energy (kcal/mol) |
|---|---|---|
| C/C(SC(=O)Br)=C(/O)F | 47.8 ± 0.7 | 17.3 ± 0.6 |
| CC(SC(=O)F)C(=O)Br | 51.6 ± 0.6 | 2.1 ± 0.6 |
| C=CC(=O)F.OC(=S)Br | 55.3 ± 0.6 | 31.5 ± 0.6 |
| CC(=C=O)SC(=O)Br.F | 59.6 ± 0.6 | 27.6 ± 0.6 |
| CC(OC(=S)Br)C(=O)F | 62.2 ± 0.6 | 16.9 ± 0.6 |